Calculated reactions (electronic energies, gas phase; relative to separate molecules; closed-shell steps only)

BC(C)(N=C)[NH2:3].CCC1N=[CH:1][S:2]1>>B[C@](C)(N=C)[NH:3]/[CH:1]=N\[C@H](CC)[SH:2]
broken C1-S2, N3-H4; formed C1-N3, S2-H4
activation energy 48 ± 1 kcal/mol   ΔE = -18 ± 1 kcal/mol

* * *

CP(C)/C=C/C=[O+:1]/[C:2](C)(C)[CH3:3]>>CP(C)/C=C/C=[O+:1]/[CH2:3][CH:2](C)C
broken O1-C2, C3-H4; formed O1-C3, C2-H4
activation energy 46 ± 1 kcal/mol   ΔE = 7 ± 1 kcal/mol

* * *

CC/[C:1](Cl)=[C:2](/S)C[SH:3]>>CC[C@:1]1(Cl)[C@H:2](S)C[S:3]1
broken S3-H4; formed C1-S3, C2-H4
activation energy 59 ± 2 kcal/mol   ΔE = -3 ± 1 kcal/mol

* * *

C=C[C@@H:1]1C(=[S:2])[C@H:3]1CC>>C=C/[CH:1]=C1\[S:2][CH:3]1CC
broken C1-C3; formed S2-C3
activation energy 20 ± 1 kcal/mol   ΔE = -15 ± 1 kcal/mol

CC[C@@H:3]1C(=S)[C@H:2]1C=[CH2:1]>>CC[CH:3]1C(=S)[CH:2]=C[CH2:1]1
broken C2-C3; formed C1-C3
activation energy 25 ± 1 kcal/mol   ΔE = -41 ± 1 kcal/mol